Calculated reaction path (electronic energies, gas phase; from a machine-learned potential, ±0.02 eV)

C[C@H]1CC[C@H]2OC[C@H]2O1 → C=COC(C)CCC=O

21
reactant, positions in Å
C -1.204 -2.098 -0.818
C -0.643 -1.184 0.248
C 0.901 -1.194 0.267
C 1.448 0.059 -0.415
C 0.972 1.225 0.418
O 0.774 2.466 -0.292
C -0.632 2.480 0.052
C -0.531 1.115 0.721
O -1.150 0.119 -0.050
H -0.964 -3.135 -0.592
H -0.774 -1.843 -1.787
H -2.285 -1.991 -0.881
H -1.027 -1.483 1.230
H 1.262 -2.098 -0.224
H 1.268 -1.226 1.296
H 1.037 0.155 -1.420
H 2.533 0.032 -0.492
H 1.603 1.376 1.298
H -1.271 2.498 -0.830
H -0.870 3.310 0.717
H -0.826 1.047 1.771

21
transition state, 2.80 eV above the reactant
C -0.673 -2.406 0.298
C 0.026 -1.327 -0.496
C -0.933 -0.244 -1.005
C -1.081 0.867 0.025
C 0.130 1.770 0.069
O 0.269 2.540 1.155
C 1.853 1.410 0.879
C 1.479 0.448 -0.061
O 1.004 -0.758 0.392
H 0.055 -3.088 0.730
H -1.256 -1.965 1.105
H -1.344 -2.972 -0.348
H 0.560 -1.778 -1.339
H -1.896 -0.703 -1.230
H -0.564 0.184 -1.941
H -1.927 1.522 -0.202
H -1.236 0.468 1.028
H 0.326 2.251 -0.903
H 1.815 1.180 1.931
H 2.474 2.234 0.570
H 1.844 0.491 -1.080

21
product, -0.09 eV relative to the reactant
C -0.693 -1.957 0.705
C 0.027 -1.101 -0.311
C -0.877 -0.114 -1.042
C -1.669 0.809 -0.119
C -0.801 1.695 0.736
O -1.010 1.916 1.904
C 2.841 1.087 0.066
C 2.047 0.109 -0.362
O 1.046 -0.396 0.405
H -0.016 -2.704 1.114
H -1.060 -1.345 1.527
H -1.538 -2.465 0.241
H 0.512 -1.742 -1.054
H -1.568 -0.676 -1.672
H -0.259 0.487 -1.713
H -2.274 1.478 -0.738
H -2.351 0.264 0.531
H 0.045 2.179 0.215
H 2.697 1.540 1.035
H 3.655 1.417 -0.557
H 2.172 -0.359 -1.333

Bond lengths, start to saddle to product (Å; atoms in order): C5-C8 1.54, 1.89, 3.44; O6-C7 1.45, 1.97, 4.35


CNN(C)C(C)(N)F → CNN(C)C(C)=N.F (loss of hydrogen fluoride)

20
reactant, positions in Å
C 0.584 -1.108 -2.242
N 0.379 0.064 -1.397
N 0.069 -0.366 -0.033
C -1.184 -1.114 -0.056
C -0.012 0.790 0.832
C 0.159 0.390 2.281
N 0.958 1.761 0.460
F -1.308 1.379 0.734
H -0.367 -1.537 -2.544
H 1.096 -0.771 -3.141
H 1.186 -1.881 -1.752
H 1.298 0.478 -1.283
H -1.539 -1.251 0.960
H -1.953 -0.591 -0.631
H -1.010 -2.096 -0.487
H -0.569 -0.362 2.564
H 0.008 1.264 2.913
H 1.159 -0.005 2.429
H 1.043 2.450 1.193
H 0.648 2.233 -0.381

20
transition state, 1.25 eV above the reactant
C 0.520 -0.997 -2.367
N 0.450 0.139 -1.448
N 0.105 -0.245 -0.114
C -0.832 -1.345 0.028
C 0.254 0.670 0.825
C 0.009 0.311 2.254
N 0.873 1.833 0.539
F -1.418 2.180 1.260
H -0.475 -1.376 -2.579
H 0.933 -0.607 -3.294
H 1.155 -1.812 -2.012
H 1.394 0.500 -1.365
H -1.058 -1.471 1.078
H -1.753 -1.100 -0.501
H -0.410 -2.267 -0.358
H -1.050 0.165 2.429
H 0.325 1.143 2.870
H 0.584 -0.580 2.515
H 0.292 2.499 1.089
H 0.747 2.088 -0.433

20
product, -0.17 eV relative to the reactant
C 0.801 -1.176 -2.347
N 0.395 -0.033 -1.528
N 0.134 -0.449 -0.173
C -0.900 -1.472 -0.110
C 0.029 0.612 0.712
C -0.270 0.264 2.141
N 0.237 1.841 0.405
F 0.259 3.601 2.299
H -0.068 -1.761 -2.637
H 1.249 -0.775 -3.251
H 1.523 -1.826 -1.844
H 1.224 0.547 -1.438
H -1.139 -1.671 0.927
H -1.803 -1.147 -0.636
H -0.541 -2.395 -0.555
H -1.342 0.128 2.281
H 0.046 1.092 2.768
H 0.240 -0.647 2.445
H 0.260 2.998 1.555
H 0.309 1.994 -0.594

Bond lengths, start to saddle to product (Å; atoms in order): C5-F8 1.43, 2.29, 3.39; N7-H19 1.01, 1.04, 1.63; F8-H19 2.62, 1.75, 0.96


CC[C@@H](O)[Si@@H]1COC[C@@H](O)O1 → CC[C@@H](O)[Si@@H](O)COCC=O

25
reactant, positions in Å
C -0.252 -1.825 -3.153
C -0.721 -1.367 -1.780
C -0.226 0.023 -1.413
O -0.669 1.027 -2.355
Si -0.769 0.664 0.267
C 0.229 2.185 0.725
O 1.438 1.724 1.357
C 1.173 1.024 2.554
C 0.676 -0.383 2.286
O 0.406 -0.953 3.526
O -0.501 -0.392 1.502
H -0.573 -1.129 -3.925
H 0.837 -1.879 -3.187
H -0.646 -2.811 -3.396
H -0.380 -2.063 -1.009
H -1.816 -1.380 -1.735
H 0.864 0.045 -1.487
H -1.628 0.983 -2.400
H -2.228 0.894 0.179
H -0.299 2.869 1.398
H 0.539 2.752 -0.152
H 2.108 0.967 3.107
H 0.429 1.546 3.165
H 1.441 -0.954 1.747
H 0.059 -1.834 3.377

25
transition state, 2.01 eV above the reactant
C -0.436 -1.827 -3.199
C -0.855 -1.405 -1.797
C -0.318 -0.039 -1.404
O -0.804 1.015 -2.265
Si -0.709 0.524 0.340
C 0.280 2.071 0.757
O 1.535 1.708 1.356
C 1.361 1.099 2.615
C 1.140 -0.392 2.535
O 0.500 -0.984 3.497
O -0.206 -0.600 1.458
H -0.750 -1.092 -3.937
H 0.650 -1.916 -3.261
H -0.868 -2.789 -3.467
H -0.506 -2.134 -1.062
H -1.948 -1.394 -1.719
H 0.767 -0.030 -1.549
H -1.763 0.940 -2.304
H -2.171 0.721 0.446
H -0.256 2.758 1.419
H 0.525 2.617 -0.155
H 2.281 1.253 3.184
H 0.529 1.541 3.172
H 1.911 -0.937 1.982
H -0.398 -0.974 2.552

25
product, 0.34 eV relative to the reactant
C -0.206 -1.615 -3.400
C -0.817 -1.383 -2.025
C -0.326 -0.104 -1.366
O -0.631 1.071 -2.150
Si -0.996 0.221 0.353
C -0.083 1.680 1.116
O 1.336 1.444 1.218
C 1.776 1.252 2.546
C 1.318 -0.110 3.013
O 0.473 -0.277 3.863
O -0.831 -1.159 1.225
H -0.419 -0.780 -4.065
H 0.877 -1.711 -3.326
H -0.596 -2.524 -3.856
H -0.586 -2.218 -1.359
H -1.910 -1.349 -2.103
H 0.767 -0.124 -1.324
H -1.578 1.074 -2.312
H -2.419 0.626 0.221
H -0.495 1.954 2.092
H -0.212 2.547 0.462
H 2.864 1.292 2.522
H 1.386 2.021 3.217
H 1.746 -0.966 2.465
H -0.948 -1.134 2.176

Changing bonds at start, saddle and product (Å; atoms numbered as listed): C9-O11 1.41, 1.74, 2.99; O10-H25 0.96, 1.30, 2.37; O11-H25 2.43, 1.17, 0.96